Lowest calculated barriers found (gas phase, no zero-point energy; reactants and products apart; closed-shell steps only)

**N[C@@H]1C[C@](F)(N=O)O1**
* N=CCC(O)(F)N=O, activation energy 23.0 ± 0.6 kcal/mol, energy change -8.3 ± 0.6 kcal/mol
* C=CN.O=NC(=O)F, activation energy 26.7 ± 0.6 kcal/mol, energy change +14.2 ± 0.6 kcal/mol


**NCC(Cl)CCl**
* Cl.NC/C=C/Cl, activation energy 59.5 ± 0.4 kcal/mol, energy change +21.2 ± 0.4 kcal/mol
* Cl.N/C=C/CCl, activation energy 62.0 ± 0.4 kcal/mol, energy change +14.6 ± 0.4 kcal/mol
* Cl.NC/C=C\Cl, activation energy 62.4 ± 0.4 kcal/mol, energy change +21.0 ± 0.4 kcal/mol
* [NH3+]C[C-](Cl)CCl, activation energy 64.5 ± 0.4 kcal/mol, energy change +61.2 ± 0.4 kcal/mol
* C=C(Cl)CN.Cl, activation energy 66.3 ± 0.4 kcal/mol, energy change +18.4 ± 0.4 kcal/mol
* C=C(Cl)CCl.N, activation energy 67.3 ± 0.4 kcal/mol, energy change +17.0 ± 0.4 kcal/mol
* NCCC(Cl)Cl, activation energy 77.8 ± 0.4 kcal/mol, energy change +4.2 ± 0.4 kcal/mol
* C=N.ClCCCl, activation energy 86.2 ± 0.5 kcal/mol, energy change +24.6 ± 0.4 kcal/mol


**COCC(Cl)CBr**
* CO/C=C\CBr.Cl, activation energy 62.2 ± 0.5 kcal/mol, energy change +16.0 ± 0.5 kcal/mol
* COC/C=C/Br.Cl, activation energy 63.3 ± 0.5 kcal/mol, energy change +21.4 ± 0.5 kcal/mol
* Br.C=C(Cl)COC, activation energy 64.5 ± 0.5 kcal/mol, energy change +22.5 ± 0.5 kcal/mol
* C=O.CC(Cl)CBr, activation energy 90.3 ± 2.1 kcal/mol, energy change +7.5 ± 0.5 kcal/mol


**C=CO.CC#CC(C)Cl**
* C=C=C(CCO)C(C)Cl, activation energy 36.6 ± 0.6 kcal/mol, energy change -20.2 ± 0.6 kcal/mol